Calculated reaction energies (electronic energies, gas phase; products apart; machine-learned potential, ±0.6 kcal/mol)

From C[C@@H]1S[Si@H](CF)[C@H]1C

| product | reaction energy (kcal/mol) |
|---|---|
| C[C@@H]1SC[Si@H](F)[C@H]1C | -47.1 |
| C[C@@H]1C[Si@@H](F)S[C@H]1C | -67.0 |
| C[C@H](S)[C@H](C)/[SiH]=C/F | 52.3 |
| C=[Si]1S[C@@H](C)[C@@H]1C.F | 23.3 |